Calculated relative energies of isomers, kJ/mol (gas phase, electronic energies; best shapes found; from a machine-learned potential, ±2 kJ/mol)

N[C@@]1(F)N=C[C@H]1Cl < CC(Cl)C1(F)N=N1 < F[C@]12NN1C[C@H]2Cl
0, 80, 148

CC1=C(C)C(=N)OCC1 < CNC#CC(C)CC=O < CNC1=C=C(C)CCO1
0, 194, 211